Calculated reactions, lowest barriers found (gas phase, electronic energies; products apart; from a machine-learned potential, ±0.6 kcal/mol)

{"reactant": "CS[C@@H](N)[C@]1(O)CO1", "reactions_kcal_mol": [{"product": "CSC(N)C(=O)CO", "barrier": 41.0, "reaction_energy": -19.0}]}


{"reactant": "C=NC1=C=CCC(O)O1", "reactions_kcal_mol": [{"product": "OC1CC=C2CN=C2O1", "barrier": 10.9, "reaction_energy": -32.3, "type": "ring closure (ring of 4)"}, {"product": "C#CC(=O)N=C.C=CO", "barrier": 34.0, "reaction_energy": 7.3, "type": "retro-[4+2] cycloaddition"}, {"product": "C=CC#CN=C.O=CO", "barrier": 34.3, "reaction_energy": -6.1, "type": "retro-[4+2] cycloaddition"}, {"product": "C=NC#CCCC(=O)O", "barrier": 53.5, "reaction_energy": -34.5}, {"product": "C1=CCC2OCNC=1O2", "barrier": 71.8, "reaction_energy": 4.5}]}